Computed activation energies (gas phase, no zero-point energy; relative to separate molecules; from a machine-learned potential, ±3 kJ/mol)

Reactions of C=CO.OC/C=C/CCl
* O=CCC(CO)CCCl, barrier 114 kJ/mol  (addition)
* O=CCC(CCl)CCO, barrier 123 kJ/mol  (addition)
* C[C@H](O)[C@@H](/C=C/O)CCl, barrier 159 kJ/mol  (addition)
* OCCC(/C=C\Cl)CO, barrier 161 kJ/mol  (addition)
* OCCC(/C=C/Cl)CO, barrier 165 kJ/mol  (addition)
* C=COC(CCl)CCO, barrier 215 kJ/mol  (addition)

---

Reactions of C#CC1CNCO1
* C=C=CCNC=O, barrier 203 kJ/mol
* C#CC(O)CN=C, barrier 246 kJ/mol
* [CH]NCOC=C=C, barrier 322 kJ/mol
* C=C1C2CN1CO2, barrier 379 kJ/mol